Calculated reactions (gas phase, electronic energies; products apart; closed-shell steps only)

CC(=O)C/C(O[BH3-:3])=[O+:1]/[C:2](C)=O → CC(=O)CC(O[BH2:3])=[O:1].C[CH:2]=O (loss of acetaldehyde): broken O1-C2, B3-H4; formed C2-H4; barrier 9.6 ± 0.8 kcal/mol   energy change -17.2 ± 0.8 kcal/mol

CC(=O)C/[C:1](O[BH3-:2])=[O+]/C(C)=O → CC(=O)C[CH:1](OC(C)=O)O[BH2:2] ([1,3] hydrogen shift): broken B2-H3; formed C1-H3; barrier 15.4 ± 0.8 kcal/mol   energy change -37.0 ± 0.8 kcal/mol


CO[C@H:3]1NN[C@:2]1(C)[NH:1]C → CO[CH2:3]NN/[C:2](C)=[N:1]/C (rearrangement): broken N1-H4, C2-C3; formed C3-H4; barrier 87.2 ± 0.6 kcal/mol   energy change -12.5 ± 0.6 kcal/mol


O=[C:1]1[NH:2][CH:3]([Cl:4])[C:5]1=O → O=[C:5]([CH:3]=[NH:2])[Cl:4].[O+]#[C-:1] (loss of carbon monoxide): broken C1-N2, C1-C5, C3-Cl4; formed Cl4-C5; barrier 36.3 ± 0.5 kcal/mol   energy change 1.2 ± 0.5 kcal/mol

O=C1C(=O)[CH:2]([Cl:3])[NH:1]1 → O=C1C(=O)[CH:2]=[N:1]1.[ClH:3] (loss of hydrogen chloride): broken N1-H4, C2-Cl3; formed Cl3-H4; barrier 49.6 ± 0.5 kcal/mol   energy change 26.1 ± 0.5 kcal/mol

O=C1C(=[O:1])[NH:2]C1Cl → O=C1C([OH:1])=[N:2]C1Cl ([1,3] hydrogen shift): broken N2-H3; formed O1-H3; barrier 64.3 ± 0.5 kcal/mol   energy change 12.9 ± 0.5 kcal/mol

O=[C:1]1[NH:2]C(Cl)[C:3]1=O → O=[C:1]=[N:2]C(Cl)[CH:3]=O (rearrangement): broken C1-C3, N2-H4; formed C3-H4; barrier 84.0 ± 0.5 kcal/mol   energy change -8.0 ± 0.5 kcal/mol


C=[C:1]=CO[CH2:2]CCC=N → C=[CH:1][CH-]/[O+]=[CH:2]/CCC=N ([1,4] hydrogen shift): broken C2-H3; formed C1-H3; barrier 44.3 ± 0.6 kcal/mol   energy change 25.9 ± 2.1 kcal/mol

C=[C:1]=C[O:2][CH2:3][CH2:4]CC=N → C=[CH:1]C=[O:2].N=CC[CH:4]=[CH2:3] (fragmentation): broken O2-C3, C4-H5; formed C1-H5; barrier 49.3 ± 0.7 kcal/mol   energy change -7.6 ± 0.6 kcal/mol

C=[C:1]=[CH:2]OCC[CH2:3]C=N → C=[CH:1][C@@H:2]1OCC[C@H:3]1C=N (rearrangement): broken C3-H4; formed C1-H4, C2-C3; barrier 50.0 ± 2.1 kcal/mol   energy change -29.0 ± 0.6 kcal/mol

N=CCC[CH2:4][O:3][CH:2]=C=[CH2:1] → C([CH3:1])#[CH:2].N=CCC[CH:4]=[O:3] (fragmentation): broken C2-O3, C4-H5; formed C1-H5; barrier 50.9 ± 0.6 kcal/mol   energy change 1.9 ± 0.6 kcal/mol

C=[C:1]=C[O:2][CH2:3]CCC=N → C=[C:1](C=[O:2])[CH2:3]CCC=N ([1,3] shift of a group): broken O2-C3; formed C1-C3; barrier 69.1 ± 2.1 kcal/mol   energy change -35.6 ± 0.6 kcal/mol

C=C=COCC[CH2:1][CH:2]=[NH:3] → C=C=COCC[CH3:1].[CH:2]#[N:3] (loss of hydrogen cyanide): broken C1-C2, N3-H4; formed C1-H4; barrier 104.9 ± 2.1 kcal/mol   energy change 8.2 ± 0.6 kcal/mol


C=C=[C:1]1C(=[S:3])[O:2]1 → C=C=[C:1]1C(=[O:2])[S:3]1 ([1,3] shift of a group): broken C1-O2; formed C1-S3; barrier 10.2 ± 0.4 kcal/mol   energy change -24.2 ± 0.4 kcal/mol

C=C=C1[O:1][C:2]1=S → C=C=C([O-:1])[C:2]#[S+] (ring opening): broken O1-C2; barrier 12.9 ± 0.5 kcal/mol   energy change 10.7 ± 0.5 kcal/mol


C[C@](O)(PS)[C@@H:1]([OH:2])[F:3] → CC(O)(PS)[CH:1]=[O:2].[FH:3] (loss of hydrogen fluoride): broken C1-F3, O2-H4; formed F3-H4; barrier 47.6 ± 0.6 kcal/mol   energy change 9.0 ± 0.6 kcal/mol

C[C@:1]([C@@H](O)F)([OH:2])[PH:3]S → C/[C:1](C(O)F)=[P:3]/S.[OH2:2] (loss of water): broken C1-O2, P3-H4; formed O2-H4; barrier 48.6 ± 0.6 kcal/mol   energy change 12.6 ± 0.6 kcal/mol

C[C@:1](O)([PH:2]S)[C@@H:3](O)[F:4] → C/[C:1](O)=[CH:3]\O.S[PH:2][F:4] (fragmentation): broken C1-P2, C3-F4; formed P2-F4; barrier 61.4 ± 0.6 kcal/mol   energy change 9.2 ± 0.6 kcal/mol

C[C@@:1](PS)([OH:2])[C@@H:3](O)[F:4] → C[C:1](PS)([CH:3](O)[OH:2])[F:4] (rearrangement): broken C1-O2, C3-F4; formed C1-F4, O2-C3; barrier 66.7 ± 0.6 kcal/mol   energy change 2.1 ± 0.6 kcal/mol

C[C@@:1](O)([C@@H](O)F)[PH:2][SH:3] → C[C@@H:1](O)[C@@H](O)F.[PH:2]=[S:3] (fragmentation): broken C1-P2, S3-H4; formed C1-H4; barrier 67.8 ± 0.6 kcal/mol   energy change 19.4 ± 0.6 kcal/mol

C[C@@:1](PS)([OH:2])[C@@H:3](O)F → C/[C:1](PS)=[C:3](\O)F.[OH2:2] (loss of water): broken C1-O2, C3-H4; formed O2-H4; barrier 80.5 ± 0.6 kcal/mol   energy change 13.8 ± 0.6 kcal/mol